[R]CC(C)(N)[O-] (loss of methane): calculated barriers for 17 substituents R (electronic energies, gas phase; products in contact; lowest routes found)

R = acetoxy: CC(=O)OCC(C)(N)[O-] → C.CC(=O)OCC(=N)[O-]

| R | barrier (kcal/mol) | reaction energy (kcal/mol) |
|---|---|---|
| 4-fluorophenyl | 35.7 ± 0.9 | -15.2 ± 0.8 |
| hydroxymethyl | 46.5 ± 0.5 | -4.6 ± 0.5 |
| cyano | 38.6 ± 0.5 | -14.1 ± 0.5 |
| fluoro | 38.7 ± 0.4 | -13.4 ± 0.4 |
| 4-cyanophenyl | 37.1 ± 0.9 | -13.8 ± 0.9 |
| methoxymethyl | 34.3 ± 0.6 | -16.9 ± 0.6 |
| methylthio | 40.2 ± 0.5 | -12.1 ± 0.5 |
| chloro | 40.2 ± 0.4 | -12.9 ± 0.4 |
| propargyl | 31.4 ± 0.6 | -16.0 ± 0.6 |
| acetoxy | 37.6 ± 0.6 | -14.1 ± 0.6 |
| hydroxy | 40.8 ± 0.4 | -14.4 ± 0.4 |
| 4-pyridyl | 36.8 ± 0.8 | -15.2 ± 0.8 |
| bromo | 41.4 ± 0.4 | -12.2 ± 0.4 |
| trifluoromethoxy | 40.2 ± 0.7 | -13.6 ± 0.7 |
| trifluoromethyl | 34.4 ± 0.7 | -17.2 ± 0.6 |
| fluoromethyl | 35.2 ± 0.5 | -16.7 ± 0.5 |
| allyl | 34.0 ± 0.6 | -16.4 ± 0.6 |